Computed reactions, easiest found (gas phase, electronic energies; reactants and products apart; machine-learned potential, ±0.6 kcal/mol)

Reactions of C=C1SPS1.C=NC1C=NC1
1. C1=NC/C1=N\CCC1SPS1; barrier 27.2 kcal/mol, reaction energy -29.8 kcal/mol
2. CC1(C/N=C2/C=NC2)SPS1; barrier 32.9 kcal/mol, reaction energy -32.1 kcal/mol
3. C=N[C@H]1C=N[C@H]1C1(C)SPS1; barrier 34.9 kcal/mol, reaction energy -27.3 kcal/mol
4. CC1(C/N=C2\C=NC2)SPS1; barrier 36.6 kcal/mol, reaction energy -32.0 kcal/mol
5. C=C1SP(CNC2C=NC2)S1; barrier 59.1 kcal/mol, reaction energy -26.9 kcal/mol

Reactions of C[C@H](Br)[C@@](C)(O)SN
1. CC(=O)C(C)Br.NS; barrier 52.0 kcal/mol, reaction energy 15.4 kcal/mol
2. C=C(SN)C(C)Br.O; barrier 68.9 kcal/mol, reaction energy 17.2 kcal/mol
3. C.CC(Br)C(=O)SN; barrier 85.5 kcal/mol, reaction energy 5.2 kcal/mol
4. CC(=O)SN.CCBr; barrier 87.9 kcal/mol, reaction energy 5.5 kcal/mol

Reactions of [SiH3][C@]1(Cl)CC2=CN[C@H]21
1. N=CC1=CC([SiH3])(Cl)C1; barrier 24.6 kcal/mol, reaction energy -40.3 kcal/mol
2. [SiH3]c1c[nH]cc1CCl; barrier 31.9 kcal/mol, reaction energy -82.0 kcal/mol
3. [SiH3][C@]1(Cl)C[C@]12C=NC2; barrier 63.9 kcal/mol, reaction energy -24.8 kcal/mol
4. [SiH3][C@]1(Cl)C[C@@]12C=NC2; barrier 64.0 kcal/mol, reaction energy -24.9 kcal/mol
5. C#CC=N.C=C([SiH3])Cl; barrier 74.9 kcal/mol, reaction energy -4.7 kcal/mol

Reactions of C1=CCN=CC1.CCP/C=C\N
1. CCP[C@H](C=N)[C@H]1CC=NCC1; barrier 38.5 kcal/mol, reaction energy -19.0 kcal/mol